[3+2] cycloaddition, calculated barrier and reaction energy (electronic energies, gas phase; relative to separate molecules; closed-shell steps only; ±0.9 kcal/mol)

barrier, reaction energy in kcal/mol
CN=[N+]=[N-].COOCC(C)=O → COOCC1(C)ON=NN1C: 27.6, 5.2
COOCc1ccncc1.O=[O+][O-] → COOCC1=CC=N[C@@H]2OOO[C@H]12: 13.0, -24.9
COOCc1ccc(N)cc1.O=[O+][O-] → COOC[C@@]12C=CC(N)=C[C@@H]1OOO2: 13.1, -25.5
CN=[N+]=[N-].COOCC(C)=O → COOCC1(C)N=NN(C)O1: 35.1, 14.6
C=[N+](C)[O-].COOCS(C)(=O)=O → COOCS1(C)(=O)OCN(C)O1: 45.7, 29.6
COOCc1ccncc1.O=[O+][O-] → COOC[C@@]12C=CN=C[C@@H]1OOO2: 14.1, -21.1